Computed barriers and reaction energies (gas phase, no zero-point energy; relative to separate molecules; ±0.04 eV)

C#CC(C)[C:2]#[CH:1].N[CH:3]1C/C1=[CH:4]\Cl>>C#C[C@H](C)[C:2](=[CH2:1])[C@H:4](Cl)C1=[C:3](N)C1
broken C3–H5; formed C1–H5, C2–C4
ΔE -1.46 eV; barrier 1.83 eV